Calculated reactions, lowest barriers found (electronic energies, gas phase; reactants and products apart; closed-shell steps only; from a machine-learned potential)

**CC1=C(Cl)CCN(CO)O1**

| product | reaction energy (kJ/mol) | barrier (kJ/mol) |
|---|---|---|
| C=C(Cl)C(C)=O.C=NCO | -13 ± 3 | 99 ± 3 |
| CC(=O)C(Cl)CC/N=C\O | -167 ± 3 | 141 ± 3 |

**N=C[C@]1(N)CCC[C@@H]1F**

| product | reaction energy (kJ/mol) | barrier (kJ/mol) |
|---|---|---|
| F.N=CC1(N)C=CCC1 | 62 ± 3 | 239 ± 3 |
| N[C@@H]1N[C@]12CCC[C@@H]2F | 65 ± 3 | 251 ± 3 |
| N=CC1([NH3+])CCC[C-]1F | 279 ± 3 | 286 ± 3 |
| N=C=C(N)CCCCF | 121 ± 3 | 325 ± 9 |
| CCCC(F)C(=N)C=N | 54 ± 3 | 419 ± 3 |

**O=C(Br)c1n[nH]sc1=O**

| product | reaction energy (kJ/mol) | barrier (kJ/mol) |
|---|---|---|
| O=C(Br)c1[nH+]nsc1[O-] | -3 ± 3 | 221 ± 3 |
| O=C(Br)OC1=C=NNS1 | 254 ± 3 | 299 ± 3 |
| O=C(Br)C1=NN2SC12O | 251 ± 3 | 479 ± 3 |

**N#CCCC(N)=O.[CH2-][S+](C)C**

| product | reaction energy (kJ/mol) | barrier (kJ/mol) |
|---|---|---|
| C[S+](C)CC(N)([O-])CCC#N | -16 ± 3 | 31 ± 3 |

**C=[O+][O-].[N-]=[N+]=NC(=O)CC1CO1**

| product | reaction energy (kJ/mol) | barrier (kJ/mol) |
|---|---|---|
| [N-]=[N+]=N/C(=C\C1CO1)OCOO | -116 ± 4 | 45 ± 4 |
| [N-]=[N+]=NC(=O)CC1COOCO1 | -320 ± 4 | 105 ± 4 |
| COOC(C=O)CC(=O)N=[N+]=[N-] | -287 ± 4 | 153 ± 9 |

**OC#CC[C@@]12CO[C@@H](C1)C2**

| product | reaction energy (kJ/mol) | barrier (kJ/mol) |
|---|---|---|
| O=C=CC[C@@]12CO[C@@H](C1)C2 | -124 ± 2 | 256 ± 2 |
| OC#CCC1(CO)C=CC1 | 22 ± 2 | 323 ± 2 |
| CC1C/C(=C/C#CO)CO1 | -74 ± 2 | 350 ± 2 |